Calculated reactions, lowest barriers found (gas phase, no zero-point energy; products apart, ions in contact; closed-shell steps only; from a machine-learned potential)

**CN1C(Br)CC1(C)C**
1. Br.C=C(C)C/C=N/C; ΔE 15 ± 1 kcal/mol; activation energy 43 ± 1 kcal/mol  (loss of hydrogen bromide)
2. C/N=C\Br.C=C(C)C; ΔE 16 ± 1 kcal/mol; activation energy 65 ± 2 kcal/mol  (retro-[2+2] cycloaddition)
3. C=NC(C)(C)CCBr; ΔE -3 ± 1 kcal/mol; activation energy 68 ± 2 kcal/mol
4. [CH2-][NH+]1C(Br)CC1(C)C; ΔE 62 ± 1 kcal/mol; activation energy 85 ± 1 kcal/mol  ([1,2] hydrogen shift)

**CN[C@@H](C)[C@H](C)CCl**
1. C=C(C)C(C)NC.Cl; ΔE 17 ± 1 kcal/mol; activation energy 58 ± 1 kcal/mol  (loss of hydrogen chloride)
2. C=C(C)C(C)[NH2+]C.[Cl-]; ΔE 8 ± 1 kcal/mol; activation energy 63 ± 1 kcal/mol  (loss of chloride)
3. C=CC(C)CCl.CN; ΔE 20 ± 1 kcal/mol; activation energy 69 ± 1 kcal/mol  (loss of methylamine)
4. CNCCC(C)CCl; ΔE 1 ± 1 kcal/mol; activation energy 117 ± 1 kcal/mol